[1,4] hydrogen shift, calculated (gas phase, no zero-point energy; ±0.5 kcal/mol)

(barrier, reaction energy; kcal/mol)
CCC(=O)O[O-] → C/C=C(/[O-])OO: 23, 8
O=C(C[SiH3])O[O-] → [O-]/C(=C\[SiH3])OO: 13, -6
C=CCCC(=O)O[O-] → C=CC/C=C(\[O-])OO: 20, 5
Nc1ccc(CC(=O)O[O-])cc1 → Nc1ccc(/C=C(/[O-])OO)cc1: 17, -2
COCCC(=O)O[O-] → COC/C=C(\[O-])OO: 18, 1
O=C(Cc1ccc(F)cc1)O[O-] → [O-]/C(=C/c1ccc(F)cc1)OO: 16, -3
CP(C)CC(=O)O[O-] → CP(C)/C=C(\[O-])OO: 19, -2
CS(=O)CC(=O)O[O-] → CS(=O)/C=C(\[O-])OO: 18, 2
C/C(F)=C(/C)N(C)N → C/C(C(C)F)=[N+](\C)[NH-]: 39, 9
O=C(CCF)O[O-] → [O-]/C(=C/CF)OO: 16, 0